Calculated reactions and barriers (electronic energies, gas phase)

CCC(/C(O)=C\[NH2:2])=[CH:1]/C>>CCC(=C(O)C=[NH:2])[CH2:1]C
broken N2–H3; formed C1–H3
barrier 30.6 ± 0.6 kcal/mol, ΔE -5.0 ± 0.6 kcal/mol

CCC(/C(O)=C\[NH2:3])=[CH:2]/[CH3:1]>>CCC1=C(O)[CH-][NH2+:3][CH2:1][CH2:2]1
broken C1–H4; formed C1–N3, C2–H4
barrier 69.3 ± 0.7 kcal/mol, ΔE 36.0 ± 0.6 kcal/mol

C/[CH:1]=[C:2](C[CH3:3])\C(O)=C/N>>C[CH2:1][C:2]1(/C(O)=C\N)C[CH2:3]1
broken C3–H4; formed C1–H4, C2–C3
barrier 85.6 ± 2.1 kcal/mol, ΔE 7.1 ± 0.6 kcal/mol

CN/C(=C(N)/C(O)=[CH:2]/SC)[CH3:1]>>CNC(/C(N)=C(/O)[CH2:2]SC)=[CH2:1]
broken C1–H3; formed C2–H3
barrier 39.8 ± 0.8 kcal/mol, ΔE 2.0 ± 0.8 kcal/mol